Isomers, calculated energies in eV (electronic energies, gas phase; best shapes found; from a machine-learned potential, ±0.02 eV)

isomer,energy
Cc1cccnc1,0.00
C=C1C=CCN=C1,1.20
CC1C=C=CN=C1,3.37